Computed reactions, easiest found (gas phase, electronic energies; relative to separate molecules; products apart, ions in contact; closed-shell steps only)

From CO.FCCS
→ CSCCF.O: activation energy 287 ± 2 kJ/mol, ΔE -55 ± 2 kJ/mol

* * *

From FC(F)CS.O=[O+][O-]
→ O=[S+]CC(F)F.[O-]O: activation energy 55 ± 3 kJ/mol, ΔE -184 ± 9 kJ/mol
→ OOOSCC(F)F: activation energy 82 ± 9 kJ/mol, ΔE -149 ± 2 kJ/mol
→ OOOC(S)C(F)F: activation energy 95 ± 9 kJ/mol, ΔE -175 ± 2 kJ/mol
→ FC(F)C=[SH+].[O-]OO: activation energy 104 ± 9 kJ/mol, ΔE 60 ± 9 kJ/mol

* * *

From COCC1=C(N)C1
→ C=C1CC1N.C=O: activation energy 198 ± 2 kJ/mol, ΔE 9 ± 2 kJ/mol
→ C=C1CC1=N.CO: activation energy 199 ± 2 kJ/mol, ΔE 54 ± 2 kJ/mol
→ C=C1C=C1N.CO: activation energy 291 ± 2 kJ/mol, ΔE 62 ± 2 kJ/mol
→ C=C(C=N)COC: activation energy 305 ± 2 kJ/mol, ΔE -145 ± 2 kJ/mol
→ COCC(C)=C=N: activation energy 309 ± 2 kJ/mol, ΔE -108 ± 2 kJ/mol

* * *

From [N-]=[N+]=NCc1ccco1
→ C=C1OC=CC1N=[N+]=[N-]: activation energy 133 ± 3 kJ/mol, ΔE 64 ± 3 kJ/mol
→ N#N.N=Cc1ccco1: activation energy 174 ± 9 kJ/mol, ΔE -229 ± 3 kJ/mol
→ C=N/N=N\c1ccco1: activation energy 225 ± 3 kJ/mol, ΔE 83 ± 3 kJ/mol
→ N=N/N=C/c1ccco1: activation energy 232 ± 3 kJ/mol, ΔE 31 ± 3 kJ/mol

* * *

From FCCS.[N-]=[N+]=N
→ N#N.N=[SH]CCF: activation energy 146 ± 2 kJ/mol, ΔE -97 ± 2 kJ/mol
→ N=NNSCCF: activation energy 176 ± 2 kJ/mol, ΔE 8 ± 2 kJ/mol
→ N=[N+]([NH-])SCCF: activation energy 252 ± 9 kJ/mol, ΔE 78 ± 2 kJ/mol

* * *

From SCCCl.[SiH4]
→ [H][H].[SiH3]SCCCl: activation energy 213 ± 2 kJ/mol, ΔE -36 ± 1 kJ/mol
→ [H][H].[SiH3]C(S)CCl: activation energy 327 ± 2 kJ/mol, ΔE 31 ± 1 kJ/mol

* * *

From COCCS.O
→ CO.OCCS: activation energy 318 ± 2 kJ/mol, ΔE 16 ± 2 kJ/mol

* * *

From C=C[C@@H]1CN2C[C@@H]1NCN2F
→ C=C[C@@H]1CN2C[C@@H]1NC=N2.F: activation energy 145 ± 3 kJ/mol, ΔE -165 ± 3 kJ/mol
→ C=C[C@@H]1CN([N-]F)C[C@@H]1[NH+]=C: activation energy 230 ± 9 kJ/mol, ΔE 213 ± 9 kJ/mol
→ C=C[C@@H]1C=NC[C@@H]1NC=N.F: activation energy 332 ± 3 kJ/mol, ΔE -244 ± 3 kJ/mol
→ C[C@@H]1[C@@H]2CN3C[C@@H]2N1CN3F: activation energy 358 ± 3 kJ/mol, ΔE 7 ± 3 kJ/mol
→ FN1CN2CC[C@@H]3CN1C[C@@H]32: activation energy 367 ± 3 kJ/mol, ΔE -59 ± 3 kJ/mol

* * *

From C=CO.CC(=O)CCN=[N+]=[N-]
→ CC(O)(CC=O)CCN=[N+]=[N-]: activation energy 78 ± 3 kJ/mol, ΔE -81 ± 3 kJ/mol
→ CC(=O)CCN1CC(O)N=N1: activation energy 99 ± 3 kJ/mol, ΔE -117 ± 3 kJ/mol

* * *

From CN1CC1(C)OC(=O)P
→ C/N=C(\C)COC(=O)P: activation energy 198 ± 3 kJ/mol, ΔE -60 ± 3 kJ/mol
→ CN1CC1(C)OC(O)=P: activation energy 216 ± 3 kJ/mol, ΔE 69 ± 3 kJ/mol
→ CN1CC1(C)O.O=C=P: activation energy 234 ± 3 kJ/mol, ΔE 76 ± 3 kJ/mol
→ CC1=CN1C.O=C(O)P: activation energy 260 ± 3 kJ/mol, ΔE 223 ± 3 kJ/mol
→ C=NC(C)(C)OC(=O)P: activation energy 267 ± 3 kJ/mol, ΔE -73 ± 3 kJ/mol
→ CC(=O)CN(C)C(=O)P: activation energy 280 ± 3 kJ/mol, ΔE -110 ± 3 kJ/mol
→ C=C(CNC)OC(=O)P: activation energy 288 ± 3 kJ/mol, ΔE -20 ± 3 kJ/mol

* * *

From COCC(N=S)[SiH2]C
→ COC/C=[N+](\[S-])[SiH2]C: activation energy 69 ± 9 kJ/mol, ΔE -112 ± 9 kJ/mol
→ C=CN=S.CO[SiH2]C: activation energy 87 ± 9 kJ/mol, ΔE -48 ± 9 kJ/mol
→ COC/C(=N/S)[SiH2]C: activation energy 184 ± 9 kJ/mol, ΔE -64 ± 9 kJ/mol

* * *

From CP(C)C.NC(=O)CS
→ C.CP(C)NC(=O)CS: activation energy 374 ± 3 kJ/mol, ΔE -27 ± 3 kJ/mol